Isomers by computed energy, kcal/mol (electronic energies, gas phase; best shapes found)

| isomer | energy |
|---|---|
| CC(=O)NC/C(N)=N\O | 0 |
| CC(=O)NCC(=[NH2+])N[O-] | 8 ± 1 |
| CC(=O)NCC(N)N=O | 21 ± 1 |
| C/C(O)=N\CC(N)N=O | 35 ± 1 |
| CC(=O)/[NH+]=C\C(N)N[O-] | 47 ± 1 |

| isomer | energy |
|---|---|
| C=CC[BH-]([OH2+])CF | 0 |
| OCCCBCF | 4 ± 1 |
| CCC(O)BCF | 6 ± 1 |

| isomer | energy |
|---|---|
| CC(C)=CC1=NSS1 | 0 |
| C=C(C)/C=C(\S)N=S | 25 ± 2 |
| CC(C)=CC(=S)N=S | 28 ± 2 |

| isomer | energy |
|---|---|
| O[C@@H]1CB([C@@H]2CO2)O1 | 0 |
| O[C@@]1([C@H]2CO2)CBO1 | 4 ± 1 |
| O=C(O)CBC1CO1 | 10 ± 1 |
| OC(O)=CBC1CO1 | 21 ± 1 |